Loss of hydrogen bromide, calculated (gas phase, no zero-point energy; products apart; closed-shell steps only)

barrier, reaction energy in kJ/mol
OCC1C=CC(Br)(Br)O1 | Br.OCc1ccc(Br)o1 | 115 ± 3 | 25 ± 3
C=C(Br)C(C)(O)CF | Br.C#CC(C)(O)CF | 301 ± 2 | 147 ± 2
COC(O)(Br)CC#N | Br.COC(=O)CC#N | 76 ± 2 | -8 ± 2
C[Si@H]1COC[C@@H]1Br | Br.C[Si]1=CCOC1 | 280 ± 10 | 187 ± 2
COC(O)CBr | Br.COCC=O | 223 ± 2 | 83 ± 2
C[Si@H]1COC[C@@H]1Br | Br.C[SiH]1C=COC1 | 226 ± 2 | 43 ± 2